Loss of ketene, calculated (electronic energies, gas phase; products apart; closed-shell steps only; machine-learned potential, ±0.7 kcal/mol)

(reaction energy; kcal/mol)
CC(=O)c1ccc(C2CC2)s1 | C=C=O.c1csc(C2CC2)c1 | 32.8
COC(=O)c1ccc(OC(C)=O)s1 | C=C=O.COC(=O)C1=CCC(=O)S1 | 32.7
CC(=O)Oc1ccc(F)s1 | C=C=O.Oc1ccc(F)s1 | 35.2
CC(=O)Cc1ccc(OC(C)=O)s1 | C=C=O.CC(=O)Cc1ccc(O)s1 | 35.0
CC(=O)Oc1cccs1 | C=C=O.Oc1cccs1 | 36.1
C=C(O)O/C(=C\CC)NC | C=C=O.CCCC(=O)NC | -14.7